Computed barriers for different R in [R]CC(=O)O with N,N-dimethylvinylamine (addition) (gas phase, electronic energies; relative to separate molecules; lowest routes found; from a machine-learned potential, ±0.8 kcal/mol)

R = difluoromethyl: C=CN(C)C.O=C(O)CC(F)F → CC(OC(=O)CC(F)F)N(C)C

R,barrier / kcal/mol,reaction energy / kcal/mol
hydroxymethyl,12.9,-13.3
difluoromethyl,6.3,-17.8
methyl,12.0,-16.8
H,11.0,-16.8
trifluoromethyl,5.5,-18.3
amino,9.9,-16.0
acetyl,5.9,-17.1
hydroxy,5.9,-17.8
cyclopropyl,11.0,-13.7